[R]C1=CC(=O)C=CC1=O with silane (addition): calculated barriers against R (gas phase, no zero-point energy; relative to separate molecules; closed-shell steps only; lowest routes found; machine-learned potential, ±0.8 kcal/mol)

R = formyl: O=CC1=CC(=O)C=CC1=O.[SiH4] → O=CC1=CC(O[SiH3])=CCC1=O

barrier, kcal/mol
O=C1C=CC(=O)C(C(=O)O)=C1.[SiH4] → O=C(O)C1=CC(O[SiH3])=CCC1=O: 61.1
O=CC1=CC(=O)C=CC1=O.[SiH4] → O=CC1=CC(O[SiH3])=CCC1=O: 61.8
O=C1C=CC(=O)C(B(O)O)=C1.[SiH4] → O=C1CC=C(O[SiH3])C=C1B(O)O: 62.1
O=C1C=CC(=O)C(Cl)=C1.[SiH4] → O=C1CC=C(O[SiH3])C=C1Cl: 62.7
O=C1C=CC(=O)C(c2cccs2)=C1.[SiH4] → O=C1CC=C(O[SiH3])C=C1c1cccs1: 62.9
O=C1C=CC(=O)C(C2CC2)=C1.[SiH4] → O=C1CC=C(O[SiH3])C=C1C1CC1: 62.9
O=C1C=CC(=O)C=C1.[SiH4] → O=C1C=CC(O[SiH3])=CC1: 63.0
O=C1C=CC(=O)C(CO)=C1.[SiH4] → O=C1CC=C(O[SiH3])C=C1CO: 63.2